Substituent effects on [R]C1=CC(=O)NC1=O with hydrogen chloride (addition), computed (electronic energies, gas phase; relative to separate molecules; lowest routes found; from a machine-learned potential, ±0.03 eV)

R = chloro: Cl.O=C1C=C(Cl)C(=O)N1 → O=C1CC(Cl)(Cl)C(=O)N1

barrier, eV
Cl.N#CC1=CC(=O)NC1=O → N#CC1(Cl)CC(=O)NC1=O: 2.23
Cl.O=C1C=C(c2ccco2)C(=O)N1 → O=C1CC(Cl)(c2ccco2)C(=O)N1: 1.70
Cl.Nc1ccc(C2=CC(=O)NC2=O)cc1 → Nc1ccc(C2(Cl)CC(=O)NC2=O)cc1: 1.30
C=CCC1=CC(=O)NC1=O.Cl → C=CCC1(Cl)CC(=O)NC1=O: 1.80
Cl.O=C1C=C(S)C(=O)N1 → O=C1CC(S)(Cl)C(=O)N1: 1.59
CC(=O)C1=CC(=O)NC1=O.Cl → CC(=O)C1(Cl)CC(=O)NC1=O: 2.12
C#CC1=CC(=O)NC1=O.Cl → C#CC1(Cl)CC(=O)NC1=O: 1.98
Cl.NC(=O)C1=CC(=O)NC1=O → NC(=O)C1(Cl)CC(=O)NC1=O: 2.08
Cl.O=C1C=C(OC(F)(F)F)C(=O)N1 → O=C1CC(Cl)(OC(F)(F)F)C(=O)N1: 1.88
Cl.O=C1C=C(Br)C(=O)N1 → O=C1CC(Cl)(Br)C(=O)N1: 1.99
C=C(C)C1=CC(=O)NC1=O.Cl → C=C(C)C1(Cl)CC(=O)NC1=O: 1.77
COC(=O)C1=CC(=O)NC1=O.Cl → COC(=O)C1(Cl)CC(=O)NC1=O: 2.11
Cl.O=C1C=C(Cl)C(=O)N1 → O=C1CC(Cl)(Cl)C(=O)N1: 1.98